Calculated reactions (gas phase, electronic energies; closed-shell steps only; ±0.02 eV)

reactant: COc1ccc([CH2:1][O:2]C(CB(O)O)=[NH:3])[cH:4]c1
product: COC1=C[CH:4]([NH:3]C(CB(O)O)=[O:2])C(=[CH2:1])C=C1
bonds: broken C1-O2; formed N3-C4
barrier: 2.18 eV

reactant: C[O:1][C:2](CCC#N)=[NH:3]
product: C[OH:1].N#CCC[C:2]#[N:3]
bonds: broken O1-C2, N3-H4; formed O1-H4
barrier: 2.85 eV

reactant: COC(CC[C:2]#[N:3])=[NH:1]
product: COC1=[N:1][C:2](=[NH:3])CC1
bonds: broken N1-H4; formed N1-C2, N3-H4
barrier: 2.99 eV

reactant: N=C(CC[C:3]#[N:4])[O:2][CH3:1]
product: N=C1CC/[C:3](=[N:4]/[CH3:1])[O:2]1
bonds: broken C1-O2; formed C1-N4, O2-C3
barrier: 4.04 eV

reactant: COC(=N)[CH2:1]C[C:2]#[N:3]
product: COC(=N)[CH:1]1C[C:2]1=[NH:3]
bonds: broken C1-H4; formed C1-C2, N3-H4
barrier: 4.60 eV

reactant: C[O:1][C:2](Cc1ccc(C#N)cc1)=[NH:3]
product: C[OH:1].N#Cc1ccc(C[C:2]#[N:3])cc1
bonds: broken O1-C2, N3-H4; formed O1-H4
barrier: 2.91 eV

reactant: CO[C:1](=[NH:2])[CH2:3]c1ccc(C#N)cc1
product: CO[C:1]#[N:2].N#Cc1ccc([CH3:3])cc1
bonds: broken C1-C3, N2-H4; formed C3-H4
barrier: 4.52 eV